Loss of methane: 6 computed examples (electronic energies, gas phase; products apart; closed-shell steps only)

barrier, reaction energy in kcal/mol
CCNC(C)(C)CCO | C.CC/N=C(/C)CCO | 83.4 ± 2.1 | 12.0 ± 0.6
COP(=O)(O)OCNC(C)=O | C.COP(=O)(O)OCN=C=O | 89.2 ± 0.8 | 20.8 ± 0.8
COP(=O)(O)OCC(C)=O | C.COP1(=O)OCC(=O)O1 | 77.3 ± 0.7 | 8.6 ± 0.7
C=CC(C)(C)C(C)(O)CC | C.C=CC(C)(C)C(=O)CC | 84.8 ± 0.4 | 6.5 ± 0.4
CC1=C(C)C(=O)C(C)N1 | C.CC1=C(C)C(=O)C=N1 | 97.0 ± 0.6 | 29.8 ± 0.6
CC1(O)CCNCN1 | C.O=C1CCNCN1 | 89.0 ± 0.6 | -3.1 ± 0.6